Isomers, calculated energies in kJ/mol (gas phase, electronic energies; best shapes found; machine-learned potential)

Cc1cc(C)c(=O)sn1  0
CC1=CC(=N)COC1=S  75 ± 3
C=C1C=C(C)NSC1=O  76 ± 3
C=C1C=C(C)C(=O)SN1  81 ± 3
C=C1C=C(C)C(=O)[NH+]1[S-]  163 ± 3
C=C1CC(C)=C([O-])[S+]=N1  248 ± 9
CC12C=C(C1)NSC2=O  290 ± 3

C=C1OC=C(C)C1=S  0
CC1=COC2=C1SC2  94 ± 2
C=C1S/C1=C(\C)C=O  109 ± 2
C=C1C=[O+]C(C)=C1[S-]  125 ± 9
CC1=[C-][O+]=C(C)C1=S  252 ± 9

CC(=N)CCC=N  0
CC12CCCN1N2  83 ± 2
C=C1CCCNN1  87 ± 2
C=C1C[CH-]C[NH2+]N1  397 ± 2

C/C(O)=C/C(=O)C(C)(O)O  0
CC(=O)CC(=O)C(C)(O)O  17 ± 2
CC(=O)C[C@@]1(O)O[C@]1(C)O  77 ± 2
C=C1CC(O)(C(C)(O)O)O1  111 ± 2